Addition, calculated barrier (gas phase, electronic energies; relative to separate molecules; closed-shell steps only; machine-learned potential, ±4 kJ/mol)

(barrier; kJ/mol)
N[C@@]12CN[C@@H]1N2.O=Nc1cnsc1 → NC12C[NH+](C3SN=C/C3=N\[O-])C1N2: 85
C=C1CSP1C.C=C=C(F)Cl → C=CC(F)(Cl)CC1=CSP1C: 133
C/C=C(/O)P.OC/N=C\Br → CC[C@@](O)(P)[C@H](Br)/N=C/O: 137
CC1=NOC1=N.N#CNC(O)S → C=C1C(=N)ON1C(=N)NC(O)S: 139
CCN(O)C=N.O=CC(F)CF → CCN(O)/C=N\[C@@H](O)[C@@H](F)CF: 146
CO/C(Br)=C/N.C[Si]1(O)CC1=O → CO[C@@](Br)(C=N)O[C@@H]1C[Si@]1(C)O: 148
CS[C@@H]1C[C@H]1S.NC(=S)CO → CS[C@@H]1C[C@H]1S[C@@]([NH3+])([S-])CO: 149
C=C(CCl)NC.CSCC#CCl → C/N=C(/CCl)C/C(=C/Cl)CSC: 150
C=CC(=O)O.Nc1noc(=O)o1 → N=c1oc(=O)on1CCC(=O)O: 153
C=C(Cl)CO.NC(=O)CCBr → CC(Cl)(CO)OC(=N)CCBr: 181
FC1=CCS1.N#CCC#N → N#CC=C=N[C@@H]1CS[C@H]1F: 189
F[C@@H](Cl)[C@H]1C=N1.O=C1ONCS1 → O[C@@]1(N2C=C2[C@@H](F)Cl)ONCS1: 216
F[C@@H](Cl)[C@H]1C=N1.O=C1ONCS1 → O[C@@]1([C@@H]2N=C2[C@@H](F)Cl)ONCS1: 250
CC(=O)SCN.CC1(O)CP1 → C[C@@H](OP1C[C@@]1(C)O)SCN: 258
C=CNC1CC1.NC1(N)OC1O → N[C@@]1(NCCNC2CC2)O[C@H]1O: 318